Isomers, calculated energies in kcal/mol (gas phase, electronic energies; best shapes found; machine-learned potential, ±0.3 kcal/mol)

isomer,energy
C/C=C1/CCC1(C)O,0.0
C=C1CCC1(O)CC,1.6
CCC1(O)CC=C1C,1.9
CCC1=CCC1(C)O,2.0
CC[C@]12CC[C@@]1(C)O2,10.1
CCC1=[O+][C-](C)CC1,30.7

---

isomer,energy
C[Si](C)(C)C[O-],0.0
[CH2-][Si](C)(C)CO,7.9
C[Si](C)(C)[CH-]O,21.1